Calculated reactions, lowest barriers found (gas phase, electronic energies; products apart; closed-shell steps only; from a machine-learned potential)

C#CCc1cccc(C#CC)c1
  CC#CC1=CC2=CC=CC2C=C1   ΔE -3.8 ± 0.5 kcal/mol, barrier 68.4 ± 0.5 kcal/mol
CC(=O)Cc1cccc(C)c1
  C/C(O)=C\c1cccc(C)c1   ΔE +9.0 ± 0.4 kcal/mol, barrier 64.8 ± 0.4 kcal/mol
  C[C@H]1C=C[C@@H]2CC(=O)CC2=C1   ΔE +20.6 ± 0.5 kcal/mol, barrier 96.0 ± 2.1 kcal/mol
  C=C1C=CCC(CC(C)=O)=C1   ΔE +26.7 ± 0.5 kcal/mol, barrier 99.2 ± 0.5 kcal/mol
CS(=O)c1cccc(CC2CCC2)c1
  [CH2-][S+](O)c1cccc(CC2CCC2)c1   ΔE +30.7 ± 1.0 kcal/mol, barrier 51.3 ± 1.0 kcal/mol
OCc1cccc(F)c1
  C=O.Fc1ccccc1   ΔE +19.2 ± 0.6 kcal/mol, barrier 91.7 ± 0.7 kcal/mol
CS(=O)(=O)Cc1cccc(OO)c1
  CS(=O)(O)=Cc1cccc(OO)c1   ΔE +43.5 ± 0.9 kcal/mol, barrier 62.9 ± 0.9 kcal/mol
  O=S1(=O)CC2=C[C@H](OO)C=C[C@H]2C1   ΔE +21.3 ± 0.9 kcal/mol, barrier 94.8 ± 0.9 kcal/mol
CC(C)Cc1ccccc1
  CC(C)CC1=C=CC=CC1   ΔE +75.9 ± 0.4 kcal/mol, barrier 108.7 ± 0.4 kcal/mol